Computed reactions and their energies (gas phase, electronic energies; reactants and products apart; machine-learned potential)

**C=C1CCC1P.CC(O)C#N**

| product | reaction energy (kJ/mol) |
|---|---|
| CC(O)C(=N)CC1=C(P)CC1 | -60 ± 3 |
| CC(O)/C=N/CC1=C(P)CC1 | -24 ± 3 |
| C[C@H](C#N)O[C@@]1(C)CC[C@@H]1P | -91 ± 3 |
| C=C1CC[C@H]1PC(=N)[C@H](C)O | -50 ± 3 |
| C[C@](O)(C#N)C[C@H]1CC[C@H]1P | -111 ± 3 |

**C=COC(=O)ONS**

| product | reaction energy (kJ/mol) |
|---|---|
| C=COC(=O)O.N=S | -29 ± 9 |
| C#C.O=C(O)ONS | 121 ± 2 |
| O=CCC(=O)ONS | -28 ± 2 |

**C[B-]1(C(Br)/C=C/F)[NH2+]O1**

| product | reaction energy (kJ/mol) |
|---|---|
| CB1NO1.FC/C=C\Br | 93 ± 3 |
| CB1NO1.FC/C=C/Br | 93 ± 3 |

**C=C1C(N)=NSC1N**

| product | reaction energy (kJ/mol) |
|---|---|
| C=C(C=N)/C(N)=N\S | 71 ± 2 |
| C=C1C(=N)NSC1N | 44 ± 2 |
| NCc1csnc1N | -78 ± 2 |
| C=C/C(N)=N\SC=N | 67 ± 3 |
| CC1=C([NH-])N=[S+]C1N | 196 ± 9 |
| C=C(C=N)C(N)N=S | 188 ± 9 |
| N/C(N=S)=C1\CC1N | 241 ± 9 |
| C=CC(N)SN=C=N | 103 ± 2 |